Isomers, calculated energies in kcal/mol (electronic energies, gas phase; best shapes found; ±0.6 kcal/mol)

C/C=C1/BCNC1 < C/C=C1/[BH2-]C[NH+]=C1 < C=CC1=[BH-]C[NH2+]C1 < B/C(=C/C)CN=C
0.0, 10.8, 19.6, 19.9

C=C=C(OC)C(C)C(C)C < COCC#CC(C)C(C)C < COC/C=C1/CC1C(C)C
0.0, 2.9, 8.9

C/C=C1/C[C@@H](O)[C@H](C)O1 < C=C1C[C@H]([C@H](C)OC)O1 < C#CC[C@@H](O)[C@H](C)OC
0.0, 30.3, 38.1

CC1(C)CCC(C)(N)O1 < CC1(C)CCC(N)CO1 < CC(=N)CCC(C)(C)O < C=C(N)CCC(C)(C)O
0.0, 8.4, 10.4, 13.1

CC[C@H]1CC/C(=N\O)[C@H]1C < CC[C@@H](C)[C@H](C)C1=NOC1 < C=C(N=O)[C@@H](C)[C@H](C)CC
0.0, 30.9, 32.5

C[C@@H]1CC(N(C)N)=C[C@H]1N < CCC/C(=C\C=N)N(C)N < C[C@@H]1C/C(=[N+](/C)[NH-])C[C@H]1N < C=C(CC(C)C=N)N(C)N < C[C@@H]1C[C@@]2(N(C)N)C[C@@]12N < C[C@@H]1CC(N(C)N)=[C-][C@H]1[NH3+]
0.0, 10.6, 11.8, 14.6, 29.9, 68.8